Computed barriers for different R in [R]CNC(=O)COC(F)(F)F (gas phase, no zero-point energy; products apart; closed-shell steps only; lowest routes found; ±0.9 kcal/mol)

R = isopropyl: CC(C)CNC(=O)COC(F)(F)F → CC(C)CN=C=O.COC(F)(F)F

| R | barrier relative to R = H (kcal/mol) | reaction energy (kcal/mol) |
|---|---|---|
| H | 0.0 | 18.6 |
| isopropyl | 1.5 | 18.6 |
| phenyl | 2.9 | 19.3 |
| acetoxy | 3.6 | 20.4 |
| formyl | 5.8 | 19.0 |
(R = H: 90.6 kcal/mol)